Computed reactant, transition state and product (gas phase, no zero-point energy; from a machine-learned potential, ±0.02 eV)

CCC1=NCC=CS1 → C=CC=S.CCC#N (retro-[4+2] cycloaddition)

Start (Å)
C -1.13 2.43 -0.17
C -0.88 1.34 0.87
C -0.21 0.14 0.27
N -0.78 -0.99 0.23
C -0.11 -2.07 -0.51
C 1.34 -2.21 -0.15
C 2.11 -1.12 -0.11
S 1.42 0.47 -0.39
H -0.20 2.79 -0.60
H -1.63 3.28 0.29
H -1.76 2.05 -0.98
H -0.25 1.73 1.67
H -1.82 0.99 1.30
H -0.65 -2.99 -0.33
H -0.19 -1.82 -1.57
H 1.74 -3.18 0.11
H 3.16 -1.14 0.14

Saddle point (Å), 1.69 eV above the start
C -1.21 2.38 -0.06
C -0.94 1.33 1.01
C -0.68 -0.01 0.43
N -1.04 -1.12 0.26
C 0.21 -2.23 -0.92
C 1.44 -2.20 -0.29
C 2.13 -1.00 -0.14
S 1.50 0.47 -0.60
H -0.34 2.52 -0.69
H -1.44 3.33 0.42
H -2.05 2.09 -0.68
H -0.09 1.62 1.63
H -1.81 1.22 1.66
H -0.37 -3.14 -0.94
H 0.01 -1.50 -1.68
H 1.79 -3.08 0.24
H 3.06 -1.01 0.43

Product (Å), 0.91 eV from the start
C -1.56 2.21 -0.19
C -1.41 1.29 1.03
C -1.66 -0.11 0.69
N -1.87 -1.21 0.40
C 0.85 -2.26 -1.02
C 1.96 -2.06 -0.29
C 2.52 -0.75 0.01
S 1.93 0.69 -0.45
H -0.86 1.91 -0.97
H -1.35 3.23 0.10
H -2.57 2.16 -0.59
H -0.40 1.36 1.44
H -2.11 1.58 1.81
H 0.47 -3.25 -1.20
H 0.31 -1.42 -1.43
H 2.49 -2.91 0.13
H 3.42 -0.77 0.62

Changing bonds at start, saddle and product (Å; atoms numbered as listed): C3–S8 1.79, 2.46, 3.85; N4–C5 1.46, 2.04, 3.24